Calculated reactions, lowest barriers found (gas phase, electronic energies; products apart; closed-shell steps only; machine-learned potential, ±0.6 kcal/mol)

reaction, reaction energy, barrier (kcal/mol)
C#CC(C)(F)CCC >> C=C=C(C)F.C=CC  +26.8  58.9
C#CC(C)(F)CCC >> C#CC(=C)CCC.F  +12.4  59.3
C#CC(C)(F)CCC >> C#C/C(C)=C\CC.F  +9.8  59.3
C#CC(C)(F)CCC >> C#C/C(C)=C/CC.F  +11.4  60.2
C#CC(C)(F)CCC >> CCCC(C)=C=CF  +2.9  63.6
C#CC(C)(F)CCC >> C=C1CCCC1(C)F  -31.2  76.5